Computed reactions and their energies (electronic energies, gas phase; reactants and products apart; closed-shell steps only; ±0.6 kcal/mol)

reaction, reaction energy (kcal/mol)
O=C1C=CNCC1=O >> O=c1cc[nH]cc1O  -19.9
O=C1C=CNCC1=O >> O=C1CNC=C=C1O  +47.1
O=C1C=CNCC1=O >> O=C1C=CN2CC12O  +22.2
O=C1C=CNCC1=O >> C=N/C=C\C(O)=C=O  +36.4
O=C1C=CNCC1=O >> C=N/C=C\C(=O)C=O  +26.8
CB/C(CC)=N/C(C)=O >> CCC1=NC(C)=[O+][BH-]1C  -28.0
CB/C(CC)=N/C(C)=O >> CBC(=C/C)/N=C(/C)O  -0.6
CB/C(CC)=N/C(C)=O >> CB[C@@H]1N=C(C)O[C@@H]1C  -5.4
CB/C(CC)=N/C(C)=O >> C=C(O)/N=C(/BC)CC  +17.2
O=C=NSC1=CS1 >> O=C=N[S+]=C=C[S-]  -6.5
O=C=NSC1=CS1 >> O=C1SC=C2SN12  -8.1
C=C1CC(=S)[C@@H](N)[C@@]2(Cl)O[C@@H]12 >> C=C1CC(=S)[C@@H](N)C(=O)[C@@H]1Cl  -23.1
C=C1CC(=S)[C@@H](N)[C@@]2(Cl)O[C@@H]12 >> C=C1CC(=S)[C@@H](N)[C@H]1C(=O)Cl  -27.1
C=C1CC(=S)[C@@H](N)[C@@]2(Cl)O[C@@H]12 >> CC1=COC(Cl)=C(N)C(=S)C1  -11.3
C=C1CC(=S)[C@@H](N)[C@@]2(Cl)O[C@@H]12 >> C=C1C=C(S)[C@@H](N)[C@@]2(Cl)O[C@@H]12  -7.5
C=C1CC(=S)[C@@H](N)[C@@]2(Cl)O[C@@H]12 >> C=C1CC(S)=C(N)[C@@]2(Cl)O[C@@H]12  -5.0
C=C1CC(=S)[C@@H](N)[C@@]2(Cl)O[C@@H]12 >> C[C@@]12CC(=S)[C@@H](N1)[C@@]1(Cl)O[C@H]12  -4.2
C=NC1=NC1.COC(N)C#N >> COC(N)C1=NCN=C2CN21  -22.6
C=NC1=NC1.COC(N)C#N >> C/N=C1/CN1COC(N)C#N  -20.9
CCC(S)SC >> CCC=S.CS  +21.7
CCC(S)SC >> C/C=C/SC.S  +18.8
CCC(S)SC >> CCC(C)SS  -6.8
CCC(S)SC >> CCC(=S)SC.[H][H]  +21.9
CCC(S)SC >> CSCC(C)S  -0.1